Loss of hydrogen fluoride, calculated (gas phase, no zero-point energy; products apart; closed-shell steps only; ±0.6 kcal/mol)

reaction energy, barrier in kcal/mol
C[C@@H](F)C(=O)[C@@H](N)F>>CC(F)C(=O)C=N.F  15  48
NC1(F)CC=CC1>>F.N=C1CC=CC1  15  43
O=C=C1C=CC(O)(F)C1>>F.O=C=C1C=CC(=O)C1  1  34
C[C@@]1(F)CCCC[C@]1(S)CS>>C=C1CCCCC1(S)CS.F  20  60
CCCC(F)=C=NN>>CCC=C=C=NN.F  17  69
C=C1NSC(F)C=C1N>>C=C1NSC=CC1=N.F  9  48